Lowest calculated barriers found (gas phase, no zero-point energy; products apart; closed-shell steps only)

NC(CC=O)/N=C/O

| product | barrier (kJ/mol) | reaction energy (kJ/mol) | kind |
|---|---|---|---|
| NC(CC=O)NC=O | 151 ± 2 | -40 ± 2 | [1,3] hydrogen shift |
| C=CO.N=C/N=C/O | 174 ± 2 | 108 ± 2 |  |
| C=COC(O)/N=C/N | 175 ± 2 | 48 ± 2 | [3,3] sigmatropic shift |
| N[C@H]1C=CO[C@@H](O)N1 | 216 ± 2 | 18 ± 2 |  |
| O/C=N/[C@H]1C[C@H](O)N1 | 226 ± 2 | 52 ± 2 |  |
| C=C(N)/N=C/O.C=O | 254 ± 2 | 109 ± 2 | loss of formaldehyde |


CC[C@H](C)[C@@](C)(F)C(C)=O

| product | barrier (kJ/mol) | reaction energy (kJ/mol) | kind |
|---|---|---|---|
| C=C(C(C)=O)C(C)CC.F | 252 ± 3 | 60 ± 3 | loss of hydrogen fluoride |
| CC/C(C)=C(/C)C(C)=O.F | 255 ± 3 | 61 ± 3 | loss of hydrogen fluoride |
| C/C(O)=C(/C)F.C=CCC | 258 ± 3 | 167 ± 3 |  |
| C/C(O)=C(/C)F.C/C=C\C | 269 ± 3 | 161 ± 3 |  |
| CC/C(C)=C(\C)F.CC=O | 313 ± 3 | 117 ± 3 | loss of acetaldehyde |
| C=C(F)C(C)CC.CC=O | 370 ± 3 | 124 ± 3 | loss of acetaldehyde |
| C=C=O.CC[C@H](C)[C@@H](C)F | 385 ± 3 | 121 ± 3 | loss of ketene |


OCC1C=C[NH+]=C1c1cccs1

| product | barrier (kJ/mol) | reaction energy (kJ/mol) | kind |
|---|---|---|---|
| OC[C@H]1C=CN=C1[C@@H]1C=CC=[S+]1 | 288 ± 4 | 159 ± 4 | [1,3] hydrogen shift |


C=C=NC[C@]1(C)C[C@@H]1CC

| product | barrier (kJ/mol) | reaction energy (kJ/mol) | kind |
|---|---|---|---|
| C=C=NC/C(C)=C(/C)CC | 297 ± 3 | -22 ± 3 |  |


S=CCCC1(S)CC1

| product | barrier (kJ/mol) | reaction energy (kJ/mol) | kind |
|---|---|---|---|
| SC1CCC2(CC2)S1 | 117 ± 2 | -59 ± 2 |  |
| CCC(=S)CCC=S | 247 ± 2 | -48 ± 2 |  |
| S/C=C/CC1(S)CC1 | 262 ± 2 | 9 ± 2 | [1,3] hydrogen shift |
| CCC1(SC=S)CC1 | 332 ± 2 | -21 ± 2 |  |


N=C=CNOC(O)C=S

| product | barrier (kJ/mol) | reaction energy (kJ/mol) | kind |
|---|---|---|---|
| N=CC=N.O=C(O)C=S | 96 ± 3 | -226 ± 3 |  |
| N=CC(=N)O.O=CC=S | 139 ± 3 | -214 ± 3 |  |
| N=C=C[N-]OC(O)C=[SH+] | 153 ± 9 | 142 ± 9 | [1,5] hydrogen shift |
| N#CC=N.OC(O)C=S | 157 ± 3 | -188 ± 3 |  |
| N=C=CNO.O=CC=S | 216 ± 3 | 71 ± 3 |  |